Calculated reactions (gas phase, electronic energies; ±0.5 kcal/mol)

reactant: CCOC(CC)OC=O
product: C/C=C\OCC.O=CO
barrier: 42 kcal/mol

reactant: CCOC(CC)OC=O
product: C=O.CCOC(=O)CC
barrier: 64 kcal/mol

reactant: CCOC(CC)OC=O
product: CCOC(O)CC.[C-]#[O+]
barrier: 70 kcal/mol

reactant: CCOC(CC)OC=O
product: C=C.CCC(O)OC=O
barrier: 71 kcal/mol

reactant: CCOC(CC)OC=O
product: C/C=C/OC=O.CCO
barrier: 77 kcal/mol

reactant: CCOC(CC)OC=O
product: CCC=O.CCOC=O
barrier: 78 kcal/mol